NCC=O with 10 partners: lowest calculated barriers found (gas phase, no zero-point energy; reactants and products apart; ±0.02 eV)

barrier and reaction energy in eV
1,3-butadiene → C=CC(C)O/C=C/N   1.63   -0.22
phosphoric acid → NCC(O)OP(=O)(O)O   0.16   -0.64
ammonia → NCC(N)O   1.16   -0.56
1-methoxybutadiene → CO[C@H]1C=CC[C@H](CN)O1   1.00   -1.34
methyl vinyl ether → COC(C)O/C=C\N   1.53   -0.65
imidazole → NC[C@H]1O[C@@H]2C=N[C@H]1N2   1.37   0.54
boron trifluoride → FBF.NCC(=O)F   2.19   1.36
formaldehyde oxide → NCC1OCOO1   -0.35   -2.36
formic acid → NCC(O)OC=O   0.43   -0.58
hydrogen bromide → NCC(O)Br   0.96   -0.72